[1,4] hydrogen shift, calculated (gas phase, no zero-point energy)

(barrier; kcal/mol)
C=C(S)C(O)=C=CCCF → CC(=[SH+])C([O-])=C=CCCF: 46.5 ± 0.7
OC(=[OH+])COc1ccccc1 → O=C(O)C[OH+]c1ccccc1: 5.5 ± 0.4
Nc1ccc(CC(O)=[OH+])cc1 → [NH2+]=C1C=CC(CC(=O)O)C=C1: 9.6 ± 0.8
CCNC(C)=C=NCBr → CC/N=C(\C)[C]NCBr: 39.3 ± 0.6
CO/C([SiH3])=C1/C=CNC1(C)S → C/[O+]=C(\[SiH3])C1=CCNC1(C)[S-]: 51.4 ± 2.2
CO/C([SiH3])=C1/C=CNC1(C)S → CO/C([SiH3])=C1/CC=[NH+]C1(C)[S-]: 37.2 ± 0.8